Computed barriers and reaction energies (gas phase, no zero-point energy; reactants and products apart; ±1 kcal/mol)

C=[C:1]=C1[O:2][N:3]1[CH3:4].C[C:5](N1C2N=S21)([OH:6])[Cl:7]>>C=[CH:1]C(=[O:2])[N:3]=[CH2:4].C[C:5](N1C2N=S21)=[O:6].[ClH:7]
broken O2-N3, C4-H8, C5-Cl7, O6-H9; formed C1-H9, H8-Cl7
ΔE -84.2 kcal/mol, barrier 19.7 kcal/mol